Isomers, calculated energies in kcal/mol (electronic energies, gas phase; best shapes found; machine-learned potential, ±0.5 kcal/mol)

NC(=C=O)CC(=O)F  0
C=C(F)C(=[NH2+])C(=O)[O-]  6
N[C@]12C[C@@]1(F)OC2=O  25

CN[SiH]1CCCO1  0
CO[SiH]1CCCN1  1
CO[Si@H]1NC[C@H]1C  17
C=C[SiH](NC)OC  18
CO[Si@H]1[C@H](C)N1C  45

N#CC1CC1  0
N=C=C1CC1  37
C=C1CC1=N  42
NC1=C2CC12  64
C1#CNCC1  93

N=C1C[C@H](F)O[C@]1(O)F  0
[O-]/[NH+]=C1/C[C@H](F)O[C@H]1F  50
O=C(F)[C@]1(NO)C[C@@H]1F  54
O=C(F)[C@]1(NO)C[C@H]1F  54
ONC1=C(F)OC(F)C1  56